Calculated reactions (gas phase, no zero-point energy; relative to separate molecules; products apart, ions in contact; closed-shell steps only)

reactant: NOC(N)C(=[NH:1])[NH:2]S
product: NOC(N)/C([NH2:1])=[N:2]\S
bonds: broken N2–H3; formed N1–H3
barrier: 47.2 ± 0.6 kcal/mol
reaction energy: 0.7 ± 0.6 kcal/mol

reactant: N=C(NS)[CH:1]([NH2:2])[O:3]N
product: N=C(NS)[CH:1]=[NH:2].N[OH:3]
bonds: broken C1–O3, N2–H4; formed O3–H4
barrier: 57.8 ± 0.6 kcal/mol
reaction energy: 18.5 ± 0.6 kcal/mol

reactant: NC(O[NH2:3])[C:2](NS)=[NH:1]
product: N[C@@H]1O[NH:3][C@:2]1(NS)[NH2:1]
bonds: broken N3–H4; formed N1–H4, C2–N3
barrier: 65.1 ± 0.6 kcal/mol
reaction energy: 11.9 ± 0.6 kcal/mol

reactant: CC(S)SC[OH:1].CC1(Br)[CH:2]=[C:3]1F
product: C[C@H](S)SC[O:1][C@@:3]1(F)[C@@](C)(Br)[CH2:2]1
bonds: broken O1–H4; formed O1–C3, H4–C2
barrier: 38.9 ± 0.8 kcal/mol
reaction energy: -42.6 ± 0.8 kcal/mol

reactant: C[C@@H](N)[C@H:1](Br)[N:2](CF)[OH:3]
product: CC(N)/[C:1](Br)=[N:2]\CF.[OH2:3]
bonds: broken C1–H4, N2–O3; formed O3–H4
barrier: 67.7 ± 0.6 kcal/mol
reaction energy: -17.5 ± 0.6 kcal/mol

reactant: ON(CF)[C@H](Br)[C@H:2]([CH3:1])[NH2:3]
product: ON(CF)C(Br)[CH:2]=[CH2:1].[NH3:3]
bonds: broken C1–H4, C2–N3; formed N3–H4
barrier: 77.1 ± 0.6 kcal/mol
reaction energy: 22.0 ± 0.6 kcal/mol

reactant: C[C@H:1](N)[C@@H:2]([Br:3])[N:4](O)CF
product: C/[C:1](N)=[CH:2]/[NH+:4](O)CF.[Br-:3]
bonds: broken C1–H5, C2–Br3; formed N4–H5
barrier: 79.2 ± 0.6 kcal/mol
reaction energy: 1.5 ± 0.6 kcal/mol

reactant: CCC(C)C(=[CH2:1])[N:2](N)[CH2:3][CH3:4]
product: CCC(C)/C([CH3:1])=[N:2]\N.[CH2:3]=[CH2:4]
bonds: broken N2–C3, C4–H5; formed C1–H5
barrier: 54.4 ± 0.7 kcal/mol
reaction energy: 11.5 ± 0.7 kcal/mol

reactant: C=[C:1](C(C)CC)[N:2](CC)[NH2:3]
product: C=[CH:1]C(C)CC.CC[N:2]=[NH:3]
bonds: broken C1–N2, N3–H4; formed C1–H4
barrier: 82.9 ± 2.1 kcal/mol
reaction energy: 16.6 ± 0.7 kcal/mol